Computed reactions, easiest found (gas phase, electronic energies; reactants and products apart; from a machine-learned potential)

Start: COC(=O)CCCl.O=CO
- COC(O)(CCCl)OC=O: barrier 15 ± 1 kcal/mol, ΔE 4 ± 1 kcal/mol  (addition)
- CO.O=COC(=O)CCCl: barrier 43 ± 1 kcal/mol, ΔE 17 ± 1 kcal/mol
- CO/C(=C\CCl)OC(O)O: barrier 46 ± 1 kcal/mol, ΔE 28 ± 1 kcal/mol  (addition)
- CO[C@@]1(Cl)CCO[C@@H](O)O1: barrier 47 ± 1 kcal/mol, ΔE 12 ± 1 kcal/mol
- COC=O.O=C(O)CCCl: barrier 75 ± 1 kcal/mol, ΔE 0 ± 1 kcal/mol
- COC(=O)C(C=O)CCl.O: barrier 77 ± 1 kcal/mol, ΔE 12 ± 1 kcal/mol
- COC(=O)CC(Cl)C=O.O: barrier 79 ± 1 kcal/mol, ΔE 10 ± 1 kcal/mol

Start: C#N.CC(=O)OCS(C)=O
- CC(=O)O[CH-][S+](C)OC=N: barrier 51 ± 1 kcal/mol, ΔE 14 ± 1 kcal/mol  (addition)
- [CH2-][S+](COC(C)=O)OC=N: barrier 54 ± 1 kcal/mol, ΔE 13 ± 1 kcal/mol  (addition)
- C=NO[S+]([CH2-])COC(C)=O: barrier 93 ± 1 kcal/mol, ΔE 53 ± 1 kcal/mol  (addition)
- CC(=O)OCS(=O)CC=N: barrier 95 ± 1 kcal/mol, ΔE -6 ± 1 kcal/mol  (addition)

Start: [N-]=[N+]=NCC(=O)OCO
- C=O.[N-]=[N+]=NCC(=O)O: barrier 24 ± 1 kcal/mol, ΔE 17 ± 1 kcal/mol  (loss of formaldehyde)
- N#N.N=CC(=O)OCO: barrier 43 ± 2 kcal/mol, ΔE -51 ± 1 kcal/mol  (loss of nitrogen)
- N=N/N=C/C(=O)OCO: barrier 64 ± 1 kcal/mol, ΔE 16 ± 1 kcal/mol  ([1,4] hydrogen shift)
- N=N/N=C\C(=O)OCO: barrier 66 ± 1 kcal/mol, ΔE 18 ± 1 kcal/mol  ([1,4] hydrogen shift)
- C=N/N=N\C(=O)OCO: barrier 67 ± 1 kcal/mol, ΔE 20 ± 1 kcal/mol  ([1,4] shift of a group)
- C#N.N#N.O=COCO: barrier 73 ± 1 kcal/mol, ΔE -40 ± 1 kcal/mol